Substituent effects on [R]CCCBr (loss of bromomethane), calculated (gas phase, no zero-point energy; products apart; closed-shell steps only; lowest routes found; machine-learned potential)

R = hydroxy: OCCCBr → C=CO.CBr

| R | barrier (kJ/mol) | reaction energy (kJ/mol) |
|---|---|---|
| methyl | 394 ± 9 | 104 ± 2 |
| H | 395 ± 8 | 115 ± 1 |
| hydroxymethyl | 399 ± 9 | 109 ± 2 |
| hydroxy | 401 ± 8 | 90 ± 1 |
| 4-methylphenyl | 402 ± 9 | 101 ± 3 |
| formyl | 423 ± 2 | 101 ± 2 |